Lowest calculated barriers found (electronic energies, gas phase; products apart)

Reactions of C#CC#CN=C=C=N
* C#N.[C-]#[N+]C#CC#C, activation energy 53.0 ± 0.6 kcal/mol, reaction energy -14.9 ± 0.6 kcal/mol
* [NH+]#CC1=CC2=C=C2[N-]1, activation energy 59.0 ± 0.6 kcal/mol, reaction energy 20.9 ± 2.1 kcal/mol

* * *

Reactions of CC/C=C(\C)[C@@H](C)[C@@H](N)O
* CC/C=C(\C)C(C)C=O.N, activation energy 41.5 ± 0.7 kcal/mol, reaction energy 11.1 ± 0.7 kcal/mol